Lowest calculated barriers found (gas phase, electronic energies; relative to separate molecules; products apart, ions in contact; machine-learned potential)

reactant: Br.C/C=C/N(C)C
product: CCC(Br)N(C)C
barrier: -0.02 ± 0.02 eV
reaction energy: -1.05 ± 0.02 eV

reactant: Br.C/C=C/N(C)C
product: CC(Br)CN(C)C
barrier: 1.50 ± 0.02 eV
reaction energy: -0.75 ± 0.02 eV

reactant: Br.C/C=C/N(C)C
product: C/C(Br)=C/N(C)C.[H][H]
barrier: 3.83 ± 0.02 eV
reaction energy: 0.84 ± 0.02 eV

reactant: Br.CN(C)/C=C/Br
product: CN(C)C(Br)CBr
barrier: 0.08 ± 0.02 eV
reaction energy: -1.11 ± 0.02 eV

reactant: Br.CN(C)/C=C/Br
product: CN(C)CC(Br)Br
barrier: 1.83 ± 0.02 eV
reaction energy: -0.59 ± 0.02 eV

reactant: Br.CN(C)/C=C/c1ccc(Cl)cc1
product: CN(C)C(Br)Cc1ccc(Cl)cc1
barrier: 0.07 ± 0.04 eV
reaction energy: -0.86 ± 0.04 eV

reactant: Br.CN(C)/C=C/c1ccc(Cl)cc1
product: CN(C)C(Br)/C=C1/C=CC(Cl)=CC1
barrier: 0.66 ± 0.04 eV
reaction energy: 0.40 ± 0.04 eV

reactant: Br.CN(C)/C=C/c1ccc(Cl)cc1
product: CN(C)/C=C/C1=CC=C(Cl)C(Br)C1
barrier: 1.44 ± 0.04 eV
reaction energy: 0.36 ± 0.04 eV

reactant: Br.CN(C)/C=C/OC(F)(F)F
product: CN(C)C(Br)COC(F)(F)F
barrier: 0.14 ± 0.03 eV
reaction energy: -1.04 ± 0.04 eV

reactant: Br.CN(C)/C=C/OC(F)(F)F
product: CN(C)CC(Br)OC(F)(F)F
barrier: 1.60 ± 0.03 eV
reaction energy: -0.62 ± 0.04 eV

reactant: Br.CN(C)/C=C/OC(F)(F)F
product: CN(C)/C=C/OC(F)(F)Br.F
barrier: 1.91 ± 0.03 eV
reaction energy: 0.33 ± 0.04 eV

reactant: Br.CN(C)/C=C/OC(F)(F)F
product: CN(C)/C=C/Br.OC(F)(F)F
barrier: 2.55 ± 0.03 eV
reaction energy: -0.27 ± 0.04 eV

reactant: CN(C)/C=C/C(F)(F)F.Cl
product: CN(C)C(Cl)CC(F)(F)F
barrier: 0.30 ± 0.03 eV
reaction energy: -0.71 ± 0.03 eV

reactant: CN(C)/C=C/C(F)(F)F.Cl
product: C[N+](C)=CC=C(F)F.F.[Cl-]
barrier: 0.84 ± 0.03 eV
reaction energy: 0.36 ± 0.03 eV

reactant: CN(C)/C=C/C(F)(F)F.Cl
product: CN(C)CC(Cl)C(F)(F)F
barrier: 2.45 ± 0.03 eV
reaction energy: -0.31 ± 0.03 eV

reactant: CN(C)/C=C/C(F)(F)F.Cl
product: CCl.CN/C=C/C(F)(F)F
barrier: 2.50 ± 0.03 eV
reaction energy: 0.04 ± 0.03 eV

reactant: CN(C)/C=C/C1CCC1.Cl
product: CN(C)C(Cl)CC1CCC1
barrier: 0.18 ± 0.03 eV
reaction energy: -0.87 ± 0.03 eV

reactant: CN(C)/C=C/C1CCC1.Cl
product: CN(C)CC(Cl)C1CCC1
barrier: 1.67 ± 0.03 eV
reaction energy: -0.63 ± 0.03 eV

reactant: CN(C)/C=C/P(C)C.Cl
product: CN(C)C(Cl)CP(C)C
barrier: 0.17 ± 0.03 eV
reaction energy: -0.74 ± 0.03 eV

reactant: CN(C)/C=C/P(C)C.Cl
product: CN(C)CC(Cl)P(C)C
barrier: 1.90 ± 0.03 eV
reaction energy: -0.40 ± 0.03 eV

reactant: CN(C)/C=C/P(C)C.Cl
product: CCl.CN/C=C/P(C)C
barrier: 2.44 ± 0.03 eV
reaction energy: 0.12 ± 0.03 eV

reactant: C=CN(C)C.Cl
product: CC(Cl)N(C)C
barrier: 0.14 ± 0.02 eV
reaction energy: -0.92 ± 0.02 eV

reactant: C=CN(C)C.Cl
product: CN(C)CCCl
barrier: 2.02 ± 0.02 eV
reaction energy: -0.55 ± 0.02 eV

reactant: C=CN(C)C.Cl
product: C=CN(C)CCl.[H][H]
barrier: 2.28 ± 0.02 eV
reaction energy: 0.58 ± 0.02 eV

reactant: C=CN(C)C.Cl
product: C=C(Cl)N(C)C.[H][H]
barrier: 2.80 ± 0.02 eV
reaction energy: 0.81 ± 0.02 eV

reactant: CN(C)/C=C/CN.Cl
product: CN(C)C(Cl)CCN
barrier: 0.20 ± 0.02 eV
reaction energy: -0.89 ± 0.02 eV

reactant: CN(C)/C=C/CN.Cl
product: CN(C)/C=C/C=[NH2+].[Cl-].[H][H]
barrier: 1.55 ± 0.03 eV
reaction energy: 0.07 ± 0.02 eV

reactant: CN(C)/C=C/CN.Cl
product: CN(C)CC(Cl)CN
barrier: 1.74 ± 0.02 eV
reaction energy: -0.61 ± 0.02 eV

reactant: COc1ccc(/C=C/N(C)C)cc1.Cl
product: COc1ccc(CC(Cl)N(C)C)cc1
barrier: 0.27 ± 0.04 eV
reaction energy: -0.74 ± 0.04 eV

reactant: COc1ccc(/C=C/N(C)C)cc1.Cl
product: COC1=CC=C(/C=C/N(C)C)C(Cl)C1
barrier: 1.70 ± 0.04 eV
reaction energy: 0.36 ± 0.04 eV

reactant: C/C=C/N(C)C.Cl
product: CCC(Cl)N(C)C
barrier: 0.17 ± 0.02 eV
reaction energy: -0.90 ± 0.02 eV

reactant: C/C=C/N(C)C.Cl
product: CC(Cl)CN(C)C
barrier: 1.73 ± 0.02 eV
reaction energy: -0.66 ± 0.02 eV

reactant: C/C=C/N(C)C.Cl
product: C/C=C/N(C)CCl.[H][H]
barrier: 2.20 ± 0.03 eV
reaction energy: 0.56 ± 0.02 eV

reactant: C/C=C/N(C)C.Cl
product: C.CN(C)/C=C/Cl
barrier: 4.01 ± 0.02 eV
reaction energy: 0.19 ± 0.02 eV

reactant: CN(C)/C=C/c1ccc(N)cc1.Cl
product: CN(C)C(Cl)Cc1ccc(N)cc1
barrier: 0.25 ± 0.04 eV
reaction energy: -0.75 ± 0.04 eV

reactant: CN(C)/C=C/c1ccc(N)cc1.Cl
product: CN(C)C(Cl)/C=C1\C=CC(N)=CC1
barrier: 1.22 ± 0.04 eV
reaction energy: 0.64 ± 0.04 eV

reactant: CN(C)/C=C/c1ccc(N)cc1.Cl
product: CN(C)C/C=C1/C=CC(N)=CC1Cl
barrier: 1.30 ± 0.04 eV
reaction energy: 0.72 ± 0.04 eV